Loss of hydrogen fluoride: 25 computed examples (gas phase, electronic energies; products apart; closed-shell steps only)

barrier, reaction energy in kcal/mol
CC1=CO[C@](F)(S)[C@@H]1NN | CC1=COC(=S)C1NN.F | 37 ± 1 | 5 ± 1
CN[C@H](O)[C@@](C)(O)F | CNC(O)C(C)=O.F | 47 ± 1 | 13 ± 1
CC/C=C(/B(C)C)C(=O)F | C/C=C\C(=C=O)B(C)C.F | 50 ± 1 | 18 ± 1
FC1(Cl)C=CCS1 | Clc1cccs1.F | 52 ± 1 | -5 ± 1
C=C(N)C(F)(CC)OC=O | C=C(N)/C(=C/C)OC=O.F | 59 ± 1 | 16 ± 1
C=C=C(CC)CC(C)F | C=C=C(/C=C/C)CC.F | 60 ± 1 | 11 ± 1
CC[C@](C)(O)C[C@H](C)F | C/C=C/C(C)(O)CC.F | 61 ± 1 | 15 ± 1
CC(F)CO | C/C=C\O.F | 64 ± 1 | 13 ± 1
OCC(F)CC(F)(F)F | F.O/C=C\CC(F)(F)F | 66 ± 1 | 10 ± 1
CC(F)CO | CC1CO1.F | 67 ± 1 | 26 ± 1
CC/N=C(\Cl)C(C)(F)F | C=C(F)/C(Cl)=N/CC.F | 68 ± 1 | 22 ± 1
OCCCC(F)F | F.OCC/C=C\F | 68 ± 1 | 22 ± 1
CC(CO)C(F)F | C/C(=C\F)CO.F | 69 ± 1 | 20 ± 1
C=C1CC=CC1F | C=C1C=C=CC1.F | 70 ± 1 | 70 ± 1
C=C(F)CC(C)=O | C#CCC(C)=O.F | 74 ± 1 | 27 ± 1
O=C(O)CC(CO)CC(F)(F)F | F.O=C(O)CC(C=C(F)F)CO | 74 ± 1 | 32 ± 1
OCC(CO)CC(F)(F)F | F.OCC1COC(F)(F)C1 | 75 ± 1 | 4 ± 1
CC(CO)C(F)(F)F | CC(CO)=C(F)F.F | 75 ± 1 | 31 ± 1
CCCC1=C=C(F)CCC1N | CCCC1=C(N)CCC#C1.F | 76 ± 1 | 23 ± 1
CCCNC(C)(F)COC | CCCN/C(C)=C/OC.F | 76 ± 1 | 18 ± 1
OCCCC(CO)C(F)(F)F | F.OCCCC(CO)=C(F)F | 77 ± 1 | 31 ± 1
OCCC(CO)CC(F)(F)F | F.OCCC(C=C(F)F)CO | 77 ± 1 | 33 ± 1
CC1=C(F)NCC2(CN2)C1 | CC1=C=NCC2(CN2)C1.F | 78 ± 1 | 52 ± 1
C=NC1=C(F)CC=C1SC | C=NC1=C=CC=C1SC.F | 91 ± 1 | 73 ± 2
CCCC(Cl)(CF)OC | COC1(Cl)CCCC1.F | 97 ± 1 | -5 ± 1